Computed reactant, transition state and product (gas phase, electronic energies; machine-learned potential, ±0.6 kcal/mol)

CC(C)(N)SC(=O)CN → CC(C)=N.NCC(O)=S

Reactant (Å):
C 1.02 0.08 1.83
C 1.40 0.28 0.37
C 2.82 -0.17 0.11
N 1.25 1.66 0.01
S 0.37 -0.89 -0.69
C -1.27 -0.24 -0.50
O -1.54 0.76 0.12
C -2.33 -1.10 -1.17
N -3.62 -0.47 -1.33
H -0.00 0.40 2.01
H 1.69 0.69 2.44
H 1.12 -0.96 2.11
H 3.09 -0.02 -0.94
H 2.96 -1.22 0.35
H 3.49 0.43 0.72
H 1.52 1.82 -0.95
H 0.29 1.96 0.13
H -1.96 -1.43 -2.14
H -2.43 -2.00 -0.56
H -3.55 0.30 -1.97
H -3.90 -0.06 -0.44

Transition state (Å), 18.8 kcal/mol above it:
C 1.10 0.15 1.81
C 1.69 0.60 0.52
C 3.09 0.21 0.20
N 1.07 1.49 -0.17
S 0.17 -1.47 -0.77
C -1.26 -0.53 -0.67
O -1.36 0.65 -0.25
C -2.54 -1.22 -1.13
N -3.74 -0.41 -1.12
H 0.02 0.28 1.81
H 1.54 0.77 2.60
H 1.35 -0.89 2.00
H 3.41 0.61 -0.75
H 3.14 -0.88 0.17
H 3.75 0.56 0.99
H 1.49 1.78 -1.05
H 0.02 1.44 -0.12
H -2.36 -1.62 -2.13
H -2.68 -2.09 -0.48
H -3.61 0.38 -1.74
H -3.87 -0.01 -0.21

Product (Å), at +10.6 kcal/mol:
C 1.37 -0.03 1.67
C 1.96 0.70 0.51
C 3.46 0.79 0.46
N 1.20 1.18 -0.40
S -0.33 -1.99 -0.90
C -1.52 -0.86 -0.86
O -1.35 0.43 -0.69
C -2.98 -1.24 -1.05
N -3.98 -0.21 -0.88
H 0.29 0.05 1.67
H 1.77 0.36 2.60
H 1.64 -1.09 1.60
H 3.80 1.36 -0.40
H 3.88 -0.21 0.42
H 3.84 1.26 1.37
H 1.73 1.63 -1.14
H -0.38 0.67 -0.59
H -3.07 -1.67 -2.05
H -3.19 -2.06 -0.36
H -3.80 0.55 -1.52
H -3.91 0.19 0.05

Changing bonds at start, saddle and product (Å; atoms numbered as listed): C2–S5 1.88, 2.87, 3.80; N4–H17 1.01, 1.06, 1.66; O7–H17 2.19, 1.59, 1.01


NC1=C(CF)CCC1 → C=C1CCCC1=N.F (loss of hydrogen fluoride)

Reactant (Å):
N 0.38 0.47 2.10
C 0.24 -0.03 0.82
C -0.31 0.60 -0.24
C -0.89 1.96 -0.18
F -2.08 1.98 0.57
C -0.17 -0.23 -1.49
C 0.21 -1.62 -0.94
C 0.83 -1.35 0.44
H -0.31 1.16 2.36
H 0.48 -0.24 2.81
H -1.14 2.34 -1.17
H -0.22 2.67 0.31
H 0.61 0.17 -2.15
H -1.09 -0.26 -2.07
H 0.87 -2.17 -1.61
H -0.70 -2.20 -0.81
H 0.61 -2.14 1.16
H 1.92 -1.26 0.38

Transition state (Å), 28.8 kcal/mol above it:
N -0.73 0.77 1.74
C 0.08 0.40 0.77
C -0.35 0.44 -0.57
C -1.49 1.15 -0.87
F -2.88 0.52 0.46
C 0.49 -0.50 -1.39
C 1.36 -1.22 -0.33
C 1.40 -0.29 0.89
H -1.76 0.80 1.42
H -0.45 0.65 2.69
H -1.72 2.05 -0.33
H -1.99 1.02 -1.82
H -0.10 -1.21 -1.97
H 1.12 0.05 -2.10
H 2.36 -1.47 -0.70
H 0.87 -2.15 -0.04
H 2.20 0.45 0.80
H 1.53 -0.81 1.84

Product (Å), at -4.9 kcal/mol:
N -0.61 0.83 1.71
C 0.04 0.28 0.75
C -0.43 0.21 -0.65
C -1.62 0.65 -1.08
F -2.94 2.00 1.65
C 0.64 -0.47 -1.46
C 1.41 -1.30 -0.41
C 1.38 -0.40 0.83
H -2.08 1.58 1.69
H -0.11 0.75 2.59
H -2.33 1.11 -0.42
H -1.90 0.54 -2.12
H 0.24 -1.07 -2.27
H 1.31 0.28 -1.89
H 2.41 -1.56 -0.73
H 0.86 -2.22 -0.21
H 2.16 0.37 0.75
H 1.52 -0.93 1.77

Bond lengths, start to saddle to product (Å; atoms in order): N1–H9 1.01, 1.08, 1.65; C4–F5 1.41, 2.03, 3.32; F5–H9 2.65, 1.50, 0.96